Computed reactions and barriers (gas phase, electronic energies; reactants and products apart; from a machine-learned potential)

C[N:1]1C(Br)=C[CH:2]1O → C/[N:1]=C(Br)/C=[CH:2]/O (ring opening): broken N1–C2; activation energy 17.0 ± 0.5 kcal/mol, ΔE -23.6 ± 0.5 kcal/mol

C[N:1]1C(Br)=C[CH:2]1O → C/[N:1]=C(Br)/C=[CH:2]\O (ring opening): broken N1–C2; activation energy 27.4 ± 0.5 kcal/mol, ΔE -31.1 ± 0.5 kcal/mol

C[N:1]1C(Br)=[CH:2][CH:3]1[OH:4] → C/[N:1]=C(\Br)[CH2:2][CH:3]=[O:4] (rearrangement): broken N1–C3, O4–H5; formed C2–H5; activation energy 47.9 ± 0.5 kcal/mol, ΔE -27.2 ± 0.5 kcal/mol

CN1C(Br)=[CH:1][CH:2]1O → C[N+]1=[C:2](O)[CH2:1][C-]1Br ([1,2] hydrogen shift): broken C2–H3; formed C1–H3; activation energy 57.9 ± 0.5 kcal/mol, ΔE 26.4 ± 0.5 kcal/mol

---

FC1(C([NH2:1])=[O:2])CCSC1 → FC1(C(=[NH:1])[OH:2])CCSC1 ([1,3] hydrogen shift): broken N1–H3; formed O2–H3; activation energy 49.9 ± 0.6 kcal/mol, ΔE 13.0 ± 0.6 kcal/mol

NC(=O)[C:1]1([F:2])CSC[CH2:3]1 → NC(=O)[C:1]1=[CH:3]CSC1.[FH:2] (loss of hydrogen fluoride): broken C1–F2, C3–H4; formed F2–H4; activation energy 58.5 ± 0.6 kcal/mol, ΔE 14.7 ± 0.7 kcal/mol

NC(=O)[C:1]1([F:2])CCS[CH2:3]1 → NC(=O)[C:1]1=[CH:3]SCC1.[FH:2] (loss of hydrogen fluoride): broken C1–F2, C3–H4; formed F2–H4; activation energy 60.8 ± 0.6 kcal/mol, ΔE 12.2 ± 0.6 kcal/mol

NC(=O)C1(F)C[S:3][CH2:2][CH2:1]1 → NC(=O)C(F)(C[SH:3])[CH:1]=[CH2:2] (rearrangement): broken C1–H4, C2–S3; formed S3–H4; activation energy 82.8 ± 2.1 kcal/mol, ΔE 19.7 ± 0.6 kcal/mol

O=[C:2](C1(F)CSC[CH2:3]1)[NH2:1] → [O-][C@@:2]1([NH3+:1])[C@]2(F)CSC[C@@H:3]21 (rearrangement): broken C3–H4; formed N1–H4, C2–C3; activation energy 88.6 ± 0.7 kcal/mol, ΔE 72.5 ± 0.6 kcal/mol

---

NNC1[CH:3]=[CH:4]1.O=C=[C:2]=C1OOC1=[CH2:1] → NN[C@@H]1[C@@H:3]2[CH2:1]C3=C(OO3)[C:2](=C=O)[C@H:4]12 ([4+2] cycloaddition): formed C1–C3, C2–C4; activation energy 14.3 ± 0.9 kcal/mol, ΔE -58.6 ± 0.9 kcal/mol

C=C1OO[C:1]1=C=C=[O:2].NNC1[CH:3]=[CH:4]1 → C=C1OO[C@@:1]12C#C[O:2][C@H:4]1[C@H](NN)[C@@H:3]21 ([4+2] cycloaddition): formed C1–C3, O2–C4; activation energy 35.4 ± 0.9 kcal/mol, ΔE 11.8 ± 0.9 kcal/mol

---

O[si]1[bH-:1]c[o:2][nH+:3]1 → O[Si]([BH-:1]1C=[O+:2]1)=[NH:3] ([1,3] shift of a group): broken O2–N3; formed B1–O2; activation energy 27.2 ± 2.0 kcal/mol, ΔE -14.8 ± 0.4 kcal/mol

---

c1cc(CC(=[O:1])[O:2][O:3][CH3:4])ccn1 → [O:3]=[CH2:4].c1cc(CC([OH:1])=[O:2])ccn1 (loss of formaldehyde): broken O2–O3, C4–H5; formed O1–H5; activation energy 35.9 ± 0.8 kcal/mol, ΔE -49.5 ± 0.8 kcal/mol

---

CC#C[CH2:4][O:3][O:2]C(C)=[O:1] → CC#C[CH:4]=[O:3].CC([OH:1])=[O:2] (loss of acetic acid): broken O2–O3, C4–H5; formed O1–H5; activation energy 34.2 ± 0.4 kcal/mol, ΔE -55.8 ± 0.4 kcal/mol

CC#CCOOC([CH3:1])=[O:2] → CC#CCOOC(=[CH2:1])[OH:2] ([1,3] hydrogen shift): broken C1–H3; formed O2–H3; activation energy 74.1 ± 0.4 kcal/mol, ΔE 25.4 ± 0.4 kcal/mol

---

Nc1ccc(CC(=[O:1])[O:2][O:3][CH3:4])cc1 → Nc1ccc(CC([OH:1])=[O:2])cc1.[O:3]=[CH2:4] (loss of formaldehyde): broken O2–O3, C4–H5; formed O1–H5; activation energy 36.0 ± 0.9 kcal/mol, ΔE -48.9 ± 0.9 kcal/mol

---

CC(=[O:1])[O:2][O:3][CH2:4]C1CO1 → C1OC1[CH:4]=[O:3].CC([OH:1])=[O:2] (loss of acetic acid): broken O2–O3, C4–H5; formed O1–H5; activation energy 35.6 ± 0.4 kcal/mol, ΔE -55.9 ± 0.4 kcal/mol

CC(=O)OOC[CH:1]1[CH2:2][O:3]1 → CC(=O)OOC[CH2:1][CH:2]=[O:3] (rearrangement): broken C1–O3, C2–H4; formed C1–H4; activation energy 57.9 ± 2.0 kcal/mol, ΔE -24.3 ± 0.4 kcal/mol

CC(=O)OOC[CH:1]1[CH2:2][O:3]1 → CC(=O)OOC[C:1]([CH3:2])=[O:3] (rearrangement): broken C1–H4, C2–O3; formed C2–H4; activation energy 62.3 ± 2.0 kcal/mol, ΔE -27.4 ± 0.4 kcal/mol

CC(=O)OO[CH2:1][CH:2]1C[O:3]1 → CC(=O)OO/[CH:1]=[CH:2]/C[OH:3] (rearrangement): broken C1–H4, C2–O3; formed O3–H4; activation energy 63.8 ± 0.4 kcal/mol, ΔE -12.5 ± 0.4 kcal/mol

C(OOC([CH3:1])=[O:2])C1CO1 → C(OOC(=[CH2:1])[OH:2])C1CO1 ([1,3] hydrogen shift): broken C1–H3; formed O2–H3; activation energy 74.3 ± 0.4 kcal/mol, ΔE 24.3 ± 0.4 kcal/mol

---

N#CCC(=[O:1])[O:2][O:3][CH3:4] → N#CCC([OH:1])=[O:2].[O:3]=[CH2:4] (loss of formaldehyde): broken O2–O3, C4–H5; formed O1–H5; activation energy 35.7 ± 0.6 kcal/mol, ΔE -50.5 ± 0.6 kcal/mol

N#CCC(=[O:1])[O:2][O:3][CH3:4] → N#CCC([O:1][CH2:4][OH:3])=[O:2] (rearrangement): broken O2–O3, C4–H5; formed O1–C4, O3–H5; activation energy 49.7 ± 0.6 kcal/mol, ΔE -67.5 ± 0.6 kcal/mol

COOC([CH2:1]C#N)=[O:2] → COO/C(=[CH:1]\C#N)[OH:2] ([1,3] hydrogen shift): broken C1–H3; formed O2–H3; activation energy 64.8 ± 0.6 kcal/mol, ΔE 15.7 ± 0.6 kcal/mol

---

Cc1ccc(CC(=[O:1])[O:2][O:3][CH3:4])cc1 → Cc1ccc(CC([OH:1])=[O:2])cc1.[O:3]=[CH2:4] (loss of formaldehyde): broken O2–O3, C4–H5; formed O1–H5; activation energy 36.6 ± 0.5 kcal/mol, ΔE -49.8 ± 0.5 kcal/mol

---

CC(=[O:1])[O:2][O:3][CH2:4]c1ccc([N+](=O)[O-])cc1 → CC([OH:1])=[O:2].O=[N+]([O-])c1ccc([CH:4]=[O:3])cc1 (loss of acetic acid): broken O2–O3, C4–H5; formed O1–H5; activation energy 35.0 ± 1.1 kcal/mol, ΔE -56.9 ± 1.1 kcal/mol

CC(=O)OOCc1cc[c:1]([N+:2](=O)[O-:3])cc1 → CC(=O)OOCc1cc[c:1]([O:3][N:2]=O)cc1 ([1,2] shift of a group): broken C1–N2; formed C1–O3; activation energy 64.5 ± 1.1 kcal/mol, ΔE 1.6 ± 1.1 kcal/mol

---

C1CC1CC(=[O:1])[O:2][O:3][CH3:4] → C1CC1CC([OH:1])=[O:2].[O:3]=[CH2:4] (loss of formaldehyde): broken O2–O3, C4–H5; formed O1–H5; activation energy 36.6 ± 0.4 kcal/mol, ΔE -49.8 ± 0.4 kcal/mol

COOC([CH2:1]C1CC1)=[O:2] → COO/C(=[CH:1]/C1CC1)[OH:2] ([1,3] hydrogen shift): broken C1–H3; formed O2–H3; activation energy 77.6 ± 0.4 kcal/mol, ΔE 22.9 ± 0.4 kcal/mol